Calculated relative energies of isomers, kJ/mol (electronic energies, gas phase; best shapes found; machine-learned potential)

isomer,energy
C=C/C=C\C#N,0
C=C=CCC#N,72 ± 2
N#CCC1=CC1,154 ± 2
C=C1C=N[C]C1,305 ± 9
C1=NC1C1=CC1,327 ± 2